Calculated reactions, lowest barriers found (gas phase, electronic energies; machine-learned potential)

reaction, barrier, reaction energy (kcal/mol)
C[C@@H]1[C@@H]2C=C(Cl)[C@H]12>>CC1C=CC(Cl)=C1  28.9 ± 2.1  -43.8 ± 0.5
C[C@@H]1[C@@H]2C=C(Cl)[C@H]12>>C=CC1C=C(Cl)C1  48.5 ± 0.5  -16.1 ± 0.5
C[C@@H]1[C@@H]2C=C(Cl)[C@H]12>>C=C[C@@H]1C=C[C@H]1Cl  50.6 ± 0.6  -14.5 ± 0.5
C[C@@H]1[C@@H]2C=C(Cl)[C@H]12>>C/C=C1/C=CC1Cl  62.8 ± 2.1  -17.9 ± 0.5